Loss of methane, calculated (gas phase, electronic energies; closed-shell steps only; machine-learned potential)

barrier in kcal/mol
COCC[C@@H](CF)[C@@H](C)S → C.COCCC(C=S)CF: 90 ± 1
CSC1=C(C)SC[Si]1(C)O → C.C=C1SC[Si](C)(O)C1=S: 67 ± 2
CC1(O)C=CNCP1 → C.OC1=CC=NCP1: 79 ± 1
CC/C=C(/C)CCON → C.C=C/C(C)=C\CON: 81 ± 2
CCC1=C(O)OCNN1 → C.C=C1NNCOC1=O: 64 ± 1
CC(C)(C)[OH+]CCF → C.CC(C)=[O+]CCF: 60 ± 1
C[SiH2]/C(C)=C/C(C)S → C.C=C(/C=C/S)[SiH2]C: 76 ± 2
COCC(N)C=[N+](C)C → C.C[N+](C)=CC1(N)CO1: 95 ± 1
C=CC(C(=O)C=N)C(C)C → C.C=C/C(=C\C)C(=O)C=N: 93 ± 1
CC(=O)/C(C)=C(\C)C(C)C → C.C=C(C(C)=C=O)C(C)C: 81 ± 1